Calculated reactions (electronic energies, gas phase; relative to separate molecules; closed-shell steps only)

C=[N+](C)[O-].CCC1CN1
* CCC1CN1CN(C)O, barrier 102 ± 3 kJ/mol
* CCC1(CN(C)O)CN1, barrier 177 ± 3 kJ/mol
* C[C@@H](CN(C)O)[C@@H]1CN1, barrier 196 ± 3 kJ/mol
* CCC1NCCN(C)O1, barrier 268 ± 3 kJ/mol

---

C=C/C=C\OC.FC(F)(F)OC1CN1
* C/C=C\[C@@H](OC)N1C[C@H]1OC(F)(F)F, barrier 185 ± 4 kJ/mol
* COC/C=C\CN1CC1OC(F)(F)F, barrier 200 ± 4 kJ/mol

---

CS.OC1CN1
* CSCC(N)O, barrier 199 ± 2 kJ/mol

---

C/C(N)=C/OP.C[SiH]1SC1=O
* C[C@@H](N)[C@H](OP)[Si@](C)([S-])C#[O+], barrier 123 ± 3 kJ/mol

---

CP(C)C1CN1.O
* CP(C)C(O)CN, barrier 247 ± 2 kJ/mol

---

Br.O=C(O)CC1CN1
* OC(O)(Br)CC1CN1, barrier 88 ± 2 kJ/mol
* O.O=C(Br)CC1CN1, barrier 121 ± 2 kJ/mol
* O=C(O)CCNCBr, barrier 184 ± 2 kJ/mol

---

[BH2-]1CC2COCC2=[O+]1
* BO[C@@]12COC[C@@H]1C2, barrier 114 ± 2 kJ/mol
* B1C[C@@H]2COC[C@@H]2O1, barrier 155 ± 2 kJ/mol
* [BH2-]1CC2=C(C[OH+]C2)O1, barrier 272 ± 2 kJ/mol

---

C=P.CS(=O)C1CN1
* [CH2-][S+](OPC)C1CN1, barrier 157 ± 2 kJ/mol
* CP=O.CSC1CN1, barrier 159 ± 2 kJ/mol
* CPO[S+](C)[C-]1CN1, barrier 163 ± 2 kJ/mol
* C[S+](OCP)[C-]1CN1, barrier 230 ± 2 kJ/mol

---

C1CC1C1CN1.O=CO
* OC(O)N1CC1C1CC1, barrier 147 ± 3 kJ/mol
* O.O=CN1CC1C1CC1, barrier 165 ± 3 kJ/mol

---

Cc1ccc(C2CN2)cc1
* C=[NH+][CH-]c1ccc(C)cc1, barrier 167 ± 3 kJ/mol
* Cc1ccc(CC=N)cc1, barrier 230 ± 9 kJ/mol
* Cc1ccc(/C=C/N)cc1, barrier 243 ± 9 kJ/mol
* Cc1ccc(/C=C\N)cc1, barrier 245 ± 3 kJ/mol
* CC(=N)c1ccc(C)cc1, barrier 270 ± 9 kJ/mol
* C/N=C/c1ccc(C)cc1, barrier 278 ± 3 kJ/mol
* C=N/C=C1/C=CC(C)=CC1, barrier 328 ± 9 kJ/mol
* CC1=CC/C(=C\C=N)C=C1, barrier 339 ± 9 kJ/mol
* C[C@H]1C=C[C@@]2(C=C1)[C@@H]1N[C@@H]12, barrier 452 ± 3 kJ/mol

---

C=CC(=C)C.c1coc(C2CN2)c1
* C=C[C@@]1(C)C[C@@]2([C@H]3CN3)C=C[C@@H]1O2, barrier 115 ± 4 kJ/mol

---

OC1(F)C=C(F)CN1
* F.O=C1C=C(F)CN1, barrier 85 ± 2 kJ/mol
* NC/C(F)=C\C(=O)F, barrier 156 ± 2 kJ/mol
* FC1=CC(F)=NC1.O, barrier 236 ± 2 kJ/mol
* Fc1c[nH]c(F)c1.O, barrier 260 ± 2 kJ/mol
* C=C(F)CNC(=O)F, barrier 314 ± 2 kJ/mol